Calculated relative energies of isomers, kcal/mol (electronic energies, gas phase; best shapes found; machine-learned potential)

isomer,energy
NC1CN1BCl,0.0
N/C=N\BCCl,2.0 ± 0.4
N/C=[N+]1\C[BH-]1Cl,4.5 ± 0.4
NC(Cl)N1BC1,36.3 ± 0.4

---

isomer,energy
C/C=C(/CC)CC[SiH2]F,0.0
CCC1(CC)CC(F)[SiH2]1,53.8 ± 0.6
C/C=C(/CC)CC(F)[SiH3],56.0 ± 0.6

---

isomer,energy
CCC1=NC(C)(O)CO1,0.0
CCC(=N)OCC(C)=O,7.3 ± 0.6
C/C=C1/NC(C)(O)CO1,13.5 ± 0.6
CC=C=NC(C)(O)CO,32.3 ± 0.6

---

isomer,energy
C/P=C1\C=CSSC1,0.0
CC1=CSSCC1=P,2.5 ± 0.6
CP/C(C=S)=C\C=S,20.5 ± 0.6
C#C/C(CSS)=P\C,32.4 ± 0.6
CPC1=C=CSSC1,32.8 ± 0.6
C#C/C(=C\SS)PC,33.6 ± 0.6

---

isomer,energy
C[Si]1(F)NC=C(N)P1,0.0
C[SiH](F)/P=C(\N)C=N,32.3 ± 0.6
C[SiH](F)PC(=N)C=N,33.0 ± 0.6
C[SiH](F)N[C]C(N)=P,55.9 ± 0.6

---

isomer,energy
CC(=O)C(C)(O)C=S,0.0
C[C@@]1(O)C(=O)C[C@H]1S,7.9 ± 0.6
C=C(O)C(C)(O)C=S,10.8 ± 0.6
C=C1OSCC1(C)O,16.4 ± 0.6
C=C1O[C@@H](S)[C@]1(C)O,22.3 ± 0.6

---

isomer,energy
CN1CC(=O)NC1CBr,0.0
CN1CC(=O)NC(Br)C1,0.3 ± 0.6
CN(/C=C/Br)CC(N)=O,12.5 ± 0.6
CN1CC(=N)OC(Br)C1,22.8 ± 0.6
CN(/C=C/Br)CC(=N)O,24.4 ± 0.6
CN(/C=C/Br)/C=C(\N)O,35.0 ± 0.6
C=C(N)OC(Br)/C=N\C,40.1 ± 0.6

---

isomer,energy
C=C1CSCC1N,0.0
C=C(C)C1(N)CS1,10.4 ± 0.5
C=C(C)/C(N)=C\S,11.4 ± 0.5
C=C(C)C(N)C=S,15.3 ± 0.5
C=C1C[C@@H](S)[C@@H]1N,19.8 ± 0.5
CC1(C)NC1C=S,20.1 ± 0.5
C=C1C[C@@H](S)[C@H]1N,21.1 ± 0.5
C[C@@]12CS[C@@H]1[C@@H]2N,23.2 ± 0.5

---

isomer,energy
CN1CC=CCC1CC1CC1,0.0
C=CCCN(C)/C=C/C(=C)C,3.9 ± 0.8
C=C/C=C\CN(C)CCC=C,15.0 ± 0.8
C=CCCN(C)/C=C/C1CC1,17.5 ± 0.8

---

isomer,energy
CN1NC2NC(F)=NC2=CP1,0.0
CN1NC=C(/C(N)=N/F)C=P1,36.5 ± 0.8
C=NP/C=C1/C(=N/F)NC1N,50.4 ± 0.8
CN1NC2N/C(=N\F)C2=CP1,63.0 ± 0.8
CN1[NH2+]C2NC([N-]F)=C2C=P1,91.1 ± 0.8
CN1[NH2+]C2N=C([N-]F)C2=CP1,103.4 ± 0.8
CN1[N-]C2[NH2+]/C(=N\F)C2=CP1,124.3 ± 0.8
CN1N/C=[NH+]\C([N-]F)=C=CP1,126.3 ± 2.2